Partners for CC(=O)N/C=C/N(C)C: lowest calculated barriers found (gas phase, no zero-point energy; relative to separate molecules; closed-shell steps only; machine-learned potential)

hydrogen sulfide: CN(C)/C=C/NC(C)(O)S, barrier 117 ± 3 kJ/mol, ΔE 29 ± 3 kJ/mol
hydrogen fluoride: CC(=O)NCC(F)N(C)C, barrier 120 ± 3 kJ/mol, ΔE -57 ± 3 kJ/mol
hydrazine: CC(=O)NCC(NN)N(C)C, barrier 191 ± 3 kJ/mol, ΔE -76 ± 3 kJ/mol
phosphine: CC(=O)NC(P)CN(C)C, barrier 198 ± 9 kJ/mol, ΔE -86 ± 3 kJ/mol
methylamine: CNC(CNC(C)=O)N(C)C, barrier 236 ± 3 kJ/mol, ΔE -73 ± 3 kJ/mol